Lowest calculated barriers found (gas phase, electronic energies; reactants and products apart; closed-shell steps only; from a machine-learned potential)

Start: CC(C#N)CO.CC(O)(O)Br

| product | barrier (kJ/mol) | reaction energy (kJ/mol) | kind |
|---|---|---|---|
| CC(=O)Br.CC(CO)C(=N)O | 179 ± 3 | -18 ± 3 |  |
| CC(CO)C(=N)CC(O)(O)Br | 400 ± 3 | -44 ± 3 | addition |


Start: C#CC(O)/C=C/Cl

| product | barrier (kJ/mol) | reaction energy (kJ/mol) | kind |
|---|---|---|---|
| OC1(/C=C/Cl)C=C1 | 265 ± 2 | 45 ± 2 |  |
| C#CC=O.C=CCl | 314 ± 9 | 69 ± 2 |  |


Start: C=CC(=C)OC.CS(=O)C1=CCC1

| product | barrier (kJ/mol) | reaction energy (kJ/mol) | kind |
|---|---|---|---|
| C=CC1(OC)CC2CC[C-]2[S+](C)O1 | 158 ± 4 | 8 ± 4 | [4+2] cycloaddition |


Start: C=C(C)C1=CCC1.C=CO

| product | barrier (kJ/mol) | reaction energy (kJ/mol) | kind |
|---|---|---|---|
| CC1=C2CC[C@@H]2[C@@H](O)CC1 | 117 ± 2 | -171 ± 2 | [4+2] cycloaddition |
| C=C(C)C1(CC=O)CCC1 | 120 ± 2 | -125 ± 2 | addition |
| CC(CCC=O)C1=CCC1 | 131 ± 2 | -112 ± 2 | addition |
| CC(CCC=O)=C1CCC1 | 170 ± 2 | -124 ± 2 | addition |